Computed reactions and their energies (gas phase, electronic energies; relative to separate molecules; products apart, ions in contact; from a machine-learned potential, ±0.6 kcal/mol)

reaction, reaction energy (kcal/mol)
C#CCC=O.C=P(C)(C)C -> C#C/C=C\OP(C)(C)(C)C | -24.0
C#CC=O.C=P(C)(C)C -> C#CC1CP(C)(C)(C)O1 | -33.2
C=P(C)(C)C.COC=O -> COC1CP(C)(C)(C)O1 | -18.2
C=P(C)(C)C.COC=O -> COC(=O)P(C)(C)(C)C | -3.5
C=P(C)(C)C.O=Cc1ccco1 -> CP1(C)(C)CC2C=CC1(C=O)O2 | 0.0
C=P(C)(C)C.O=CCF -> CP(C)(C)(C)O/C=C/F | -15.8
C=[N+](C)[O-].O=CS -> CN(O)COC=S | -11.7
C=[N+](C)[O-].O=CS -> CN(O)CSC=O | -22.7
C=[N+](C)[O-].O=CS -> CN1COC(S)O1 | -10.7
C=[N+](C)[O-].O=CS -> C=[N+]([O-])CC(O)S | -10.0
C=[N+](C)[O-].O=CS -> CN(O)CC(=O)S | -25.4
C=[N+](C)[O-].O=CS -> C=NC.O=CSO | -23.0
C=[N+](C)[O-].O=CS -> C=NC.O=C[SH]=O | 3.4
C=[N+](C)[O-].N#CCC=O -> CN1CN=C(CC=O)O1 | -25.4
C=[N+](C)[O-].N#CCC=O -> CN(CCC#N)OC=O | -30.6
C=[N+](C)[O-].N#CCC=O -> C=NOC(CC#N)OC | -17.1
C=[N+](C)[O-].O=CCCl -> CN1COC(CCl)O1 | -21.2
C=[N+](C)[O-].O=CCCl -> CN(O)CO/C=C/Cl | -4.8
C=[N+](C)[O-].O=CCCl -> C=[N+](C)OCC=O.[Cl-] | 9.4
C=[N+](C)[O-].O=CCCl -> CN(O)CC(Cl)C=O | -21.2
C=[N+](C)[O-].O=CCCl -> CN(O)CC(=O)CCl | -25.6